Loss of hydrogen: 10 computed examples (gas phase, no zero-point energy; products apart; closed-shell steps only; from a machine-learned potential, ±0.5 kcal/mol)

(reaction energy, barrier; kcal/mol)
C=CC(O)(CO)CO → C=CC(O)(C=O)CO.[H][H]: 26, 96
C[C@H]([SiH3])C[C@@H](O)Cl → CC([SiH3])CC(=O)Cl.[H][H]: 18, 92
C[C@H]([SiH3])C[C@@H](O)Cl → C[C@H]1C[C@H](Cl)O[SiH2]1.[H][H]: -10, 41
SC1=CN1 → S=C1C=N1.[H][H]: 0, 49
CC(C)=C(C)C(C)[SiH2]O → CC1=C(C)[C@H](C)[Si@@H](O)C1.[H][H]: 8, 72
CC(C)(P)C(O)S → CC(C)(P)C(=O)S.[H][H]: 15, 87
NC(=O)[SiH2]O → NC(=O)[SiH]=O.[H][H]: 47, 68
CC(N)C=N → CC(=N)C=N.[H][H]: 26, 103
O[BH2-][NH2+]CCCO → O=CCC[NH2+][BH2-]O.[H][H]: 24, 92
C/C=C(/C)PN → C=C/C(C)=P/N.[H][H]: 28, 51